Computed reactions, easiest found (gas phase, no zero-point energy; products apart; closed-shell steps only; machine-learned potential)

**CC(N)C1(C)N=CC=N1**

| product | reaction energy (kcal/mol) | barrier (kcal/mol) | kind |
|---|---|---|---|
| Cc1nccn1C(C)N | -14.1 ± 0.6 | 33.9 ± 0.6 | [1,5] shift of a group |
| CC(N)c1nccn1C | -9.8 ± 0.6 | 50.8 ± 0.6 | [1,5] shift of a group |
| C[C@H](N)[C@]1(C)N=C[C]N1 | 34.5 ± 0.6 | 80.9 ± 0.6 | [1,2] hydrogen shift |
| C.CC1(C=N)N=CC=N1 | 19.5 ± 0.6 | 88.3 ± 2.1 | loss of methane |

* * *

**CNC1CCC1=O**

| product | reaction energy (kcal/mol) | barrier (kcal/mol) | kind |
|---|---|---|---|
| CNC1=C(O)CC1 | 11.3 ± 0.5 | 70.9 ± 0.5 |  |
| CCC(=O)/C=N/C | -11.5 ± 0.5 | 91.3 ± 0.5 |  |